Easiest calculated reactions found for NC1CO1, by partner (gas phase, electronic energies; reactants and products apart; closed-shell steps only; from a machine-learned potential)

barrier and reaction energy in kJ/mol
silane → NCCO[SiH3]   102 ± 2   -246 ± 1
phosphine → PNC1CO1.[H][H]   279 ± 2   41 ± 1
aniline → N=C1C=CC=C[C@@H]1[C@@H](N)CO   120 ± 3   -25 ± 3
1-methoxybutadiene → C=CCC(CC(N)=O)OC   181 ± 9   -249 ± 3
methylamine → CNC(N)CO   112 ± 2   -127 ± 2
dimethylborane → C.CBC1(N)CO1   146 ± 2   -11 ± 2
methyl azide → C=N/N=N/C.NC=O   197 ± 2   -82 ± 2
2-methoxybutadiene → C/C=C(/CNC1CO1)OC   281 ± 3   -47 ± 3